Loss of isocyanic acid: 5 computed examples (electronic energies, gas phase; products apart; closed-shell steps only; machine-learned potential, ±0.03 eV)

(reaction energy, barrier; eV)
C=C(C(=N)C(C)F)C(N)=O | C=C=C(N)C(C)F.N=C=O | 1.57 | 2.18
C=C(C(=N)C(C)F)C(N)=O | C=CC(=N)C(C)F.N=C=O | 0.90 | 3.60
NC(=O)c1cnco1 | N=C=O.c1cocn1 | 0.80 | 3.35
COC(=N)OC#N | COC#N.N=C=O | -0.13 | 1.28
COP(=O)(OC)C(C)CC(N)=O | COP(=O)(OC)C(C)C.N=C=O | 0.79 | 4.08